Loss of ketene, calculated barrier (gas phase, electronic energies; closed-shell steps only; from a machine-learned potential)

(barrier; kJ/mol)
C=CC(OC(C)=O)C(C)C>>C=C=O.C=CC(O)C(C)C  322 ± 2
C=CC(=C)C(C)=O>>C=C=O.C=CC=C  361 ± 1
C/C=C1\OCCN1C(C)=O>>C=C=O.CCC1=NCCO1  236 ± 3
C=CC(CO)OC(=O)CC(C)=O>>C=C=O.C=CC(CO)OC(=C)O  273 ± 2
C=C(O)CC(Br)(CC)CCF>>C=C=O.CCC(C)(Br)CCF  396 ± 3
C=CC(C=C)OC(C)=O>>C=C=O.C=CC(O)C=C  318 ± 2